Lowest calculated barriers found (electronic energies, gas phase; relative to separate molecules; ±3 kJ/mol)

Reactant: C=P(C)(C)C.OCc1ccc(Cl)cc1
Product: CP(C)(C)(C)OCc1ccc(Cl)cc1
Barrier: -14 kJ/mol
Reaction energy: -85 kJ/mol


Reactant: C=P(C)(C)C.CC(=O)NCO
Product: CC(=O)NCOP(C)(C)(C)C
Barrier: -20 kJ/mol
Reaction energy: -88 kJ/mol

Reactant: C=P(C)(C)C.CC(=O)NCO
Product: CC1(OP(C)(C)(C)C)NCO1
Barrier: 83 kJ/mol
Reaction energy: 30 kJ/mol


Reactant: C=P(C)(C)C.OCc1cccs1
Product: CP(C)(C)(C)OCc1cccs1
Barrier: -14 kJ/mol
Reaction energy: -96 kJ/mol


Reactant: C=P(C)(C)C.OCC(F)F
Product: CP(C)(C)(C)OCC(F)F
Barrier: -20 kJ/mol
Reaction energy: -96 kJ/mol

Reactant: C=P(C)(C)C.OCC(F)F
Product: CP(C)(C)(C)C(O)C(F)F
Barrier: 117 kJ/mol
Reaction energy: 8 kJ/mol

Reactant: C=P(C)(C)C.OCC(F)F
Product: CP(C)(C)(O)CCC(F)F
Barrier: 268 kJ/mol
Reaction energy: -130 kJ/mol


Reactant: C=P(C)(C)C.OCc1ccncc1
Product: CP(C)(C)(C)OCc1ccncc1
Barrier: -14 kJ/mol
Reaction energy: -100 kJ/mol


Reactant: C=P(C)(C)C.CS(=O)CO
Product: CS(=O)COP(C)(C)(C)C
Barrier: -6 kJ/mol
Reaction energy: -97 kJ/mol